Calculated reactions, lowest barriers found (gas phase, no zero-point energy; products apart; closed-shell steps only)

product, barrier, reaction energy (kJ/mol)

From CN(CC1CO1)N=O
C/N=N/OCC1CO1	225 ± 2	32 ± 2
CN(/C=C/CO)N=O	265 ± 2	-53 ± 2
CN(CCC=O)N=O	275 ± 9	-86 ± 2
CC(=O)CN(C)N=O	278 ± 9	-117 ± 2
C=NC.O=NC1CO1	326 ± 2	137 ± 2
CN1CC1OCN=O	402 ± 3	70 ± 2

From CN(C)N=O
C/N=N/OC	233 ± 2	26 ± 1
C=NC.N=O	256 ± 2	144 ± 8

From C=CCCN(C)N=O
CN1CC=CCN1O	215 ± 3	15 ± 2
C/N=N/O.C=CC=C	235 ± 2	80 ± 2
C=CC/C=N/C.N=O	248 ± 2	131 ± 9
CN1CC=CCON1	255 ± 3	74 ± 2
C=CCN=O.C=NC	322 ± 9	136 ± 2
CC1CCN(N=O)C1	387 ± 3	-80 ± 2
O=NN1CCCCC1	409 ± 3	-90 ± 2

From CN(CCl)N=O
C=NC.O=NCl	162 ± 2	115 ± 2
CO/N=N/CCl	240 ± 2	37 ± 2
C/N=N/OCCl	243 ± 2	22 ± 2

From CC#CCN(C)N=O
C=C=C(C)O/N=N/C	197 ± 2	29 ± 2
CC#C/C=N/C.N=O	238 ± 2	125 ± 9
C=NCC#CC.N=O	256 ± 2	139 ± 9
C=C=CC.C=NN=O	267 ± 2	135 ± 2

From CN(CP(C)C)N=O
C=NC.CP(C)N=O	250 ± 3	116 ± 9
C/N=C\P(C)C.N=O	252 ± 3	145 ± 9
C=NCP(C)C.N=O	266 ± 2	142 ± 2